Calculated reaction path (gas phase, no zero-point energy; machine-learned potential, ±0.04 eV)

OC(O)C1(F)OO1 → O=C(O)F.O=CO (loss of formic acid)

Reactant (Å):
O -0.98 -0.63 -1.10
C -0.20 -0.70 0.05
O 1.00 -1.34 -0.21
C 0.08 0.70 0.58
F 0.54 0.68 1.83
O 0.66 1.61 -0.25
O -0.78 1.72 0.29
H -1.34 0.25 -1.18
H -0.69 -1.27 0.84
H 1.33 -1.00 -1.05

Transition state (Å), 1.17 eV above it:
O -0.99 -0.64 -1.12
C -0.24 -0.68 0.03
O 0.99 -1.22 -0.21
C 0.10 0.82 0.54
F 0.59 0.68 1.79
O 1.03 1.39 -0.30
O -0.92 1.59 0.39
H -1.52 0.17 -1.12
H -0.71 -1.22 0.85
H 1.30 -0.85 -1.05

Product (Å), at -4.40 eV:
O -0.52 -0.49 -1.13
C 0.18 -1.35 -0.66
O 0.69 -2.35 -1.35
C -0.09 1.71 1.22
F -0.25 2.75 2.02
O 0.88 1.02 1.26
O -1.15 1.58 0.46
H -0.99 0.81 -0.13
H 0.46 -1.39 0.39
H 0.43 -2.25 -2.28

Changing bonds at start, saddle and product (Å; atoms numbered as listed): O1-H8 0.96, 0.96, 1.71; C2-C4 1.52, 1.63, 3.60; O6-O7 1.54, 2.07, 2.26; O7-H8 2.16, 2.15, 0.98


B[C@@]1(N(C)C#C)CCO[C@@H]1C → C=C=[N+](C)[C@]12[BH2-][C@H]1CO[C@@H]2C

Reactant (Å):
B -1.72 1.19 -0.03
C -0.52 0.24 -0.00
N 0.32 0.11 -1.18
C -0.05 0.81 -2.41
C 1.64 -0.06 -1.00
C 2.83 -0.20 -0.82
C 0.08 1.24 1.09
C 0.29 0.35 2.31
O 0.37 -0.97 1.83
C -0.62 -1.06 0.82
C -0.44 -2.34 0.04
H -2.58 1.04 0.78
H -1.76 2.13 -0.76
H 0.57 0.43 -3.21
H 0.10 1.89 -2.33
H -1.09 0.61 -2.63
H 3.86 -0.40 -0.68
H -0.56 2.10 1.33
H 1.01 1.64 0.68
H -0.57 0.45 3.00
H 1.20 0.58 2.85
H -1.61 -1.06 1.31
H 0.56 -2.39 -0.39
H -0.57 -3.19 0.71
H -1.17 -2.41 -0.76

Transition state (Å), 1.64 eV above it:
B -1.55 1.34 0.11
C -0.43 0.28 0.03
N 0.31 0.14 -1.30
C -0.42 0.48 -2.52
C 1.61 0.16 -1.24
C 2.45 0.52 -0.33
C 0.26 1.13 1.04
C 0.32 0.34 2.33
O 0.27 -1.01 1.90
C -0.62 -1.05 0.79
C -0.35 -2.31 -0.00
H -2.49 1.14 0.81
H -1.46 2.34 -0.53
H 0.08 0.01 -3.36
H -0.46 1.55 -2.67
H -1.43 0.09 -2.43
H 3.39 0.12 -0.01
H 0.22 2.22 1.04
H 1.73 1.15 0.42
H -0.54 0.57 2.98
H 1.24 0.49 2.89
H -1.65 -1.06 1.17
H 0.67 -2.32 -0.36
H -0.52 -3.18 0.63
H -1.02 -2.37 -0.86

Product (Å), at 0.67 eV:
B -1.42 1.61 0.45
C -0.53 0.30 0.14
N 0.34 0.31 -1.05
C -0.32 0.16 -2.36
C 1.56 0.58 -0.98
C 2.80 0.94 -0.83
C -0.12 1.17 1.30
C -0.19 0.23 2.49
O -0.06 -1.10 1.96
C -0.81 -1.08 0.74
C -0.43 -2.30 -0.06
H -2.51 1.39 0.88
H -1.25 2.53 -0.32
H 0.42 0.20 -3.15
H -1.05 0.96 -2.43
H -0.83 -0.80 -2.36
H 3.57 0.20 -0.74
H 0.80 1.73 1.20
H 3.04 1.99 -0.79
H -1.15 0.31 3.01
H 0.62 0.37 3.20
H -1.88 -1.11 1.00
H 0.60 -2.24 -0.40
H -0.53 -3.18 0.57
H -1.09 -2.43 -0.92

Bond lengths, start to saddle to product (Å; atoms in order): C7-H19 1.09, 1.60, 3.88; B1-C7 2.12, 2.05, 1.61; C6-H19 3.00, 1.21, 1.08